Isomers by computed energy, kcal/mol (gas phase, no zero-point energy; best shapes found; from a machine-learned potential, ±0.6 kcal/mol)

CC1CC(=O)C=N1 < O=C1C[C@@H]2C[C@H]1N2 < C[C@@]12CC(=O)[C@@H]1N2 < CC1CC([O-])=C=[NH+]1
0.0, 22.2, 32.6, 36.3

NC1=CC(=S)C(O)CC1 < N=C1C=C(S)C(O)CC1 < N[C@@]12C=C(S)[C@@H](CC1)O2 < NC1=C=C(S)C(O)CC1
0.0, 10.4, 17.3, 51.1